Easiest reactions found, calculated (gas phase, electronic energies; relative to separate molecules; products apart, ions in contact; closed-shell steps only; from a machine-learned potential)

reaction, barrier, reaction energy (kcal/mol)
CON(CO)CCO>>C=O.OCCNCO  58.1 ± 2.1  -17.4 ± 0.6
CON(CO)CCO>>C=CN(CO)OC.O  73.3 ± 0.6  9.9 ± 0.6
CON(CO)CCO>>COCN(O)CCO  77.1 ± 0.6  2.2 ± 0.6
CON(CO)CCO>>C=O.CONCCO  81.3 ± 0.6  21.0 ± 0.6
CON(CO)CCO>>C=CO.CONCO  88.9 ± 0.6  17.1 ± 0.6
CN=C=C=NN.OC1COP1>>CN=C=C=[NH+]N.OC1CO[P-]1  22.1 ± 2.1  21.6 ± 2.2
CN=C=C=NN.OC1COP1>>CN=C=C(CC(O)PO)N=N  45.3 ± 0.8  -55.3 ± 0.8
[O-]c1coc[n+]1C#CCl>>Clc1[c-][n+]2cocc2o1  10.6 ± 0.6  1.1 ± 0.7
CCN(CN)C(=O)C#CBr>>C=N.CC/N=C(/O)C#CBr  40.8 ± 0.7  32.6 ± 0.7
CCN(CN)C(=O)C#CBr>>CC/N=C/N.O=C=C=CBr  47.7 ± 0.7  18.6 ± 0.7
CCN(CN)C(=O)C#CBr>>C/C=N/CN.O=C=C=CBr  51.2 ± 0.7  28.3 ± 0.7
CCN(CN)C(=O)C#CBr>>C=C.NCNC(=O)C#CBr  90.6 ± 0.7  21.8 ± 0.7